Computed reactions, easiest found (gas phase, electronic energies; closed-shell steps only)

Reactant: CC(=O)/C=C/[C@@H]1C[C@H]1C#N
Product: C/C(O)=C/[C@@H]1[C@@H]2C[C@]12C#N
Barrier: 61.2 ± 0.7 kcal/mol
Reaction energy: +27.3 ± 0.7 kcal/mol

Reactant: CC(=O)/C=C/[C@@H]1C[C@H]1C#N
Product: C=C(C#N)/C=C\CC(C)=O
Barrier: 63.2 ± 2.1 kcal/mol
Reaction energy: -4.8 ± 0.7 kcal/mol